Computed reactions, easiest found (electronic energies, gas phase; relative to separate molecules; products in contact; closed-shell steps only)

reactant: C=CN(C)C.[SiH3]/C=C/CCl
product: C[C@@H]([C@H]([SiH3])/C=C/Cl)N(C)C
barrier: 1.38 ± 0.03 eV
reaction energy: -0.75 ± 0.03 eV

reactant: C=CN(C)C.[SiH3]/C=C/CCl
product: C[C@@H]([C@H](Cl)/C=C/[SiH3])N(C)C
barrier: 2.14 ± 0.09 eV
reaction energy: -0.85 ± 0.03 eV

---

reactant: C=CN(C)C.FC/C=C/CCl
product: CN(C)CCC(/C=C\Cl)CF
barrier: 1.62 ± 0.03 eV
reaction energy: -0.87 ± 0.03 eV

---

reactant: C=CN(C)C.CN(C)/C=C/CCl
product: C[C@@H]([C@H](/C=C/Cl)N(C)C)N(C)C
barrier: 1.85 ± 0.04 eV
reaction energy: -0.46 ± 0.04 eV

reactant: C=CN(C)C.CN(C)/C=C/CCl
product: CN(C)CCC(/C=C\Cl)N(C)C
barrier: 2.10 ± 0.04 eV
reaction energy: -0.48 ± 0.04 eV

---

reactant: C=CN(C)C.CO/C=C/CCl
product: C=CC=O.CCC=[N+](C)C.[Cl-]
barrier: 3.05 ± 0.03 eV
reaction energy: -0.73 ± 0.03 eV

reactant: C=CN(C)C.CO/C=C/CCl
product: C[C@@H]1O[C@@H](N(C)C)C[C@H]1CCl
barrier: 3.64 ± 0.03 eV
reaction energy: -1.95 ± 0.03 eV

reactant: C=CN(C)C.CO/C=C/CCl
product: CO/C=C/C(Cl)CCN(C)C
barrier: 3.66 ± 0.03 eV
reaction energy: -0.87 ± 0.03 eV

---

reactant: C#C/C=C\CCl.C=CN(C)C
product: CN(C)[C@@H]1CC=C=C[C@H]1CCl
barrier: 1.05 ± 0.04 eV
reaction energy: -0.46 ± 0.03 eV

---

reactant: C=CCCl.CC(=O)O
product: CC(=O)OC(C)CCl
barrier: 1.46 ± 0.03 eV
reaction energy: -0.81 ± 0.02 eV

reactant: C=CCCl.CC(=O)O
product: CC(=O)OCCCCl
barrier: 1.57 ± 0.02 eV
reaction energy: -0.73 ± 0.02 eV

reactant: C=CCCl.CC(=O)O
product: CC(O)(O)C/C=C/Cl
barrier: 1.91 ± 0.02 eV
reaction energy: -0.06 ± 0.02 eV

reactant: C=CCCl.CC(=O)O
product: C=C(O)OC(C)CCl
barrier: 2.02 ± 0.02 eV
reaction energy: 0.34 ± 0.02 eV

reactant: C=CCCl.CC(=O)O
product: C=C(O)OCCCCl
barrier: 2.17 ± 0.02 eV
reaction energy: 0.47 ± 0.02 eV

reactant: C=CCCl.CC(=O)O
product: CC(O)OC/C=C/Cl
barrier: 2.65 ± 0.02 eV
reaction energy: 0.57 ± 0.02 eV

---

reactant: CC(=O)O.FC/C=C/CCl
product: CC(=O)OC(CCl)CCF
barrier: 1.47 ± 0.03 eV
reaction energy: -0.68 ± 0.03 eV

reactant: CC(=O)O.FC/C=C/CCl
product: CC(=O)OC(CF)CCCl
barrier: 1.55 ± 0.03 eV
reaction energy: -0.78 ± 0.03 eV

reactant: CC(=O)O.FC/C=C/CCl
product: CC(O)(O)C(/C=C/Cl)CF
barrier: 2.06 ± 0.03 eV
reaction energy: 0.05 ± 0.03 eV

reactant: CC(=O)O.FC/C=C/CCl
product: C=C(O)OC(CCl)CCF
barrier: 2.13 ± 0.03 eV
reaction energy: 0.49 ± 0.03 eV

reactant: CC(=O)O.FC/C=C/CCl
product: CC(O)(O)C(/C=C\F)CCl
barrier: 2.15 ± 0.03 eV
reaction energy: 0.07 ± 0.03 eV

reactant: CC(=O)O.FC/C=C/CCl
product: CC(O)(O)C(/C=C/F)CCl
barrier: 2.18 ± 0.03 eV
reaction energy: 0.08 ± 0.03 eV

reactant: CC(=O)O.FC/C=C/CCl
product: C[C@@]1(O)O[C@H](CCl)[C@H]1CF
barrier: 2.64 ± 0.03 eV
reaction energy: 0.23 ± 0.03 eV

---

reactant: CC(=O)O.FC(F)(F)O/C=C/CCl
product: CC(=O)OC(CCCl)OC(F)(F)F
barrier: 1.47 ± 0.04 eV
reaction energy: -0.88 ± 0.04 eV

reactant: CC(=O)O.FC(F)(F)O/C=C/CCl
product: CC(=O)OC(CCl)COC(F)(F)F
barrier: 1.66 ± 0.04 eV
reaction energy: -0.72 ± 0.04 eV

reactant: CC(=O)O.FC(F)(F)O/C=C/CCl
product: CC(O)(O)C(/C=C/Cl)OC(F)(F)F
barrier: 2.21 ± 0.04 eV
reaction energy: 0.06 ± 0.04 eV

reactant: CC(=O)O.FC(F)(F)O/C=C/CCl
product: C[C@@H](O)O[C@@H](/C=C\Cl)OC(F)(F)F
barrier: 2.52 ± 0.04 eV
reaction energy: 0.40 ± 0.04 eV